Isomers, calculated energies in kcal/mol (gas phase, electronic energies; best shapes found; ±0.7 kcal/mol)

CC1=NCCN1CC(=O)O < C[C@H]1N[C@H]2CN1CC(=O)O2 < CC1N=CCN1CC(=O)O < CN1CCN2CC(=O)OC12 < CC1N2CCN1OC(=O)C2 < C=C(O)ON1CC=NC1C
0.0, 9.8, 10.6, 11.6, 47.5, 67.6

CCC(C)(CC=S)C[SiH2]F < C[C@H](F)[C@@](C)(/C=C/S)C[SiH3] < C[C@H](F)[C@](C)(C[SiH3])CC=S
0.0, 47.8, 48.4

CCC(=N)/C=C\F < C#CC(N)(F)CC < CCC(N)=C=CF
0.0, 14.0, 17.9

C=N[C@]1(Br)SOC=C(C)[Si@@H]1O < C=N[C@](O)(Br)[Si@@H]1SOC=C1C < C=NC(O)(Br)/[Si](S)=C(\C)C=O < C=C1[C@@H]2OS[Si@H]1[C@@](O)(Br)N2C < CC1=[SiH]SOC1C/N=C(\O)Br
0.0, 18.6, 27.2, 31.6, 49.0